Isomers, calculated energies in kcal/mol (gas phase, electronic energies; best shapes found)

| isomer | energy |
|---|---|
| CC1=CS[SiH2]C1C | 0.0 |
| C=C1CS[SiH2]C1C | 3.1 ± 0.5 |
| C=C(C=S)C(C)[SiH3] | 38.2 ± 0.5 |
| CC([SiH3])C1=CSC1 | 42.7 ± 0.5 |
| C[C@@H]1[SiH2][C@@]1(C)C=S | 46.2 ± 0.5 |
| C/C([SiH3])=C1\CC1S | 58.1 ± 0.5 |

| isomer | energy |
|---|---|
| CC1=NC=NCC1 | 0.0 |
| CC1C=CN=CN1 | 0.6 ± 0.5 |
| CC1CC=NC=N1 | 3.9 ± 0.5 |
| C[C@@H]1[C@H]2CN=CN12 | 19.1 ± 0.5 |
| C=C/N=C\N=C\C | 21.1 ± 0.5 |
| C1=NCCC2CN12 | 21.6 ± 0.5 |
| CC1=[NH+][CH-]N=CC1 | 24.4 ± 0.5 |

| isomer | energy |
|---|---|
| C#CC1=CC(=C)C=C1O | 0.0 |
| C=C=C1C(=O)C=C2CC12 | 38.7 ± 0.4 |
| C#CC1=C(O)C=C2CC21 | 42.0 ± 0.4 |
| C#CC1=C2CC2C=C1O | 43.0 ± 0.4 |
| C#C[C@@H]1C(O)=CC2=C[C@H]21 | 63.0 ± 0.4 |
| C#CC1C(O)=CC2=C1C2 | 68.2 ± 0.4 |

| isomer | energy |
|---|---|
| CC(=N)[C@@]1(N)CC[C@@H]1[C@@H](C)N | 0.0 |
| C=C(N)/C(N)=C\CCC(C)N | 1.8 ± 0.8 |
| C=C(N)[C@@]1(N)CC[C@@H]1[C@@H](C)N | 2.6 ± 0.8 |
| C[C@@H](N)[C@H]1CC[C@@]12N[C@@]2(C)N | 15.9 ± 0.8 |

| isomer | energy |
|---|---|
| O=C[C@@]12CCC[C@@H](CC1)[C@H]2O | 0.0 |
| O=C[C@H]1CCC[C@H](C=O)CC1 | 14.3 ± 0.4 |
| O=CC1CCC/C(=C/O)CC1 | 19.1 ± 0.4 |
| CCC[C@]1(C=O)CC=C[C@H]1O | 20.8 ± 0.5 |

| isomer | energy |
|---|---|
| C=C1SC(C)(Br)C1=N | 0.0 |
| C/C(Br)=C1/NCC1=S | 10.8 ± 0.6 |
| C[C@@]1(Br)S[C@@]23CN2[C@@H]13 | 49.5 ± 0.6 |
| CC1(Br)SC2=C1NC2 | 52.2 ± 0.6 |